[1,3] hydrogen shift, calculated (gas phase, electronic energies; closed-shell steps only; machine-learned potential)

barrier, reaction energy in kJ/mol
- COC(O)C(O)=S → COC(O)C(=O)S: 134 ± 2, -9 ± 2
- C=CCN/C=C/C(C)=O → C=CC/N=C/CC(C)=O: 257 ± 3, +17 ± 3
- CC1=NC(CO)C1 → C=C1CC(CO)N1: 328 ± 2, +23 ± 2
- CC(=N)N(C)OC(O)=C=C=O → C=C(N)N(C)OC(O)=C=C=O: 291 ± 3, +35 ± 3
- C=CNC(S)C=C → C=C[NH2+]C([S-])C=C: 145 ± 2, +107 ± 2
- N=NCC/C(S)=C\O → N/N=C/C/C(S)=C\O: 287 ± 2, -24 ± 2
- O=N[C@]1(S)NN[C@H]1S → O=N[C@]1(S)N[NH2+][C@H]1[S-]: 125 ± 2, +66 ± 2
- N=C(C=O)NC(N)=O → N=C(C=O)/N=C(/[NH3+])[O-]: 220 ± 2, +149 ± 2
- C=CC(N/C=C/Br)C(C)=O → C=CC(/N=C/CBr)C(C)=O: 268 ± 3, -6 ± 3
- CCC(C)C(=O)N(O)CC → CC/C(C)=C(\O)N(O)CC: 310 ± 3, +95 ± 3
- O=C1NCC(O)(O)N1 → OC1=NCC(O)(O)N1: 232 ± 2, +63 ± 2
- C#C/C=C/NCC=C → C#CC/C=N/CC=C: 263 ± 2, +6 ± 2
- C[C@H]1CC(NS)=CN[C@H]1C → C[C@H]1C[C@H](N[S-])C=[NH+][C@H]1C: 207 ± 3, +122 ± 9
- [BH3-]O/C(C)=[NH+]\C=C=O → BOC(C)NC=C=O: 78 ± 2, -82 ± 2
- C=CNC([SiH3])C=C → C=CC([SiH3])/N=C/C: 264 ± 2, -25 ± 2